Calculated reaction path (gas phase, electronic energies; machine-learned potential, ±0.5 kcal/mol)

CC([SiH3])C#CCO → CC=C=C([SiH3])CO ([1,3] shift of a group)

Reactant (Å):
C 1.070 -1.219 1.635
C 0.648 0.159 1.107
Si 2.036 0.960 0.109
C -0.536 0.078 0.260
C -1.478 -0.022 -0.491
C -2.626 -0.090 -1.397
O -2.344 0.420 -2.692
H 0.264 -1.674 2.210
H 1.310 -1.889 0.810
H 1.946 -1.133 2.277
H 0.431 0.818 1.953
H 1.634 2.305 -0.342
H 3.240 1.067 0.959
H 2.334 0.109 -1.057
H -3.470 0.439 -0.947
H -2.924 -1.126 -1.543
H -1.925 1.274 -2.583

Transition state (Å), 47.0 kcal/mol above it:
C 0.953 -1.179 2.167
C 0.165 -0.018 1.629
Si 1.183 0.689 -0.239
C -0.603 -0.086 0.494
C -0.914 0.181 -0.698
C -1.925 0.083 -1.767
O -1.498 0.614 -3.008
H 0.484 -1.592 3.060
H 1.033 -1.973 1.428
H 1.965 -0.863 2.429
H -0.041 0.809 2.301
H 0.976 2.142 -0.152
H 2.458 0.338 0.469
H 1.523 0.231 -1.609
H -2.841 0.574 -1.426
H -2.161 -0.963 -1.958
H -1.145 1.491 -2.849

Product (Å), at -4.7 kcal/mol:
C 0.017 -1.485 2.570
C -0.223 -0.140 1.945
Si 1.584 0.839 -1.370
C -0.147 0.095 0.660
C -0.047 0.313 -0.630
C -1.238 0.152 -1.548
O -1.382 1.265 -2.417
H -0.868 -1.822 3.110
H 0.262 -2.227 1.813
H 0.838 -1.434 3.284
H -0.475 0.685 2.602
H 1.574 2.267 -1.738
H 2.649 0.606 -0.378
H 1.841 0.041 -2.585
H -2.146 -0.022 -0.966
H -1.083 -0.702 -2.208
H -1.545 2.042 -1.876

Changing bonds at start, saddle and product (Å; atoms numbered as listed): C2–Si3 1.89, 2.24, 3.90; Si3–C5 3.70, 2.21, 1.87